Easiest reactions found, calculated (gas phase, electronic energies; reactants and products apart; closed-shell steps only; from a machine-learned potential)

Reactant: CCC1CC(Cl)=C(C)[SiH2]O1
Product: CCC1C=C=C(C)[SiH2]O1.Cl
Barrier: 277 ± 3 kJ/mol
Reaction energy: 202 ± 3 kJ/mol

Reactant: CCC1CC(Cl)=C(C)[SiH2]O1
Product: CC/C=C/C(Cl)=C(/C)[SiH2]O
Barrier: 289 ± 3 kJ/mol
Reaction energy: 41 ± 3 kJ/mol

Reactant: CCC1CC(Cl)=C(C)[SiH2]O1
Product: CCCC/C(Cl)=C(/C)[SiH]=O
Barrier: 352 ± 3 kJ/mol
Reaction energy: 87 ± 3 kJ/mol

Reactant: CC(C)(C=S)C(N)O
Product: CC(C)=CS.NC=O
Barrier: 102 ± 2 kJ/mol
Reaction energy: 0 ± 2 kJ/mol

Reactant: CC(C)(C=S)C(N)O
Product: CC(C)=CS.N=CO
Barrier: 121 ± 2 kJ/mol
Reaction energy: 45 ± 2 kJ/mol

Reactant: CC(C)(C=S)C(N)O
Product: CC1(C)[C@H](N)O[C@H]1S
Barrier: 164 ± 2 kJ/mol
Reaction energy: 22 ± 2 kJ/mol

Reactant: CC(C)(C=S)C(N)O
Product: CC(C)(C=O)C=S.N
Barrier: 168 ± 2 kJ/mol
Reaction energy: 49 ± 2 kJ/mol

Reactant: CC(C)(C=S)C(N)O
Product: CC(C)(C=N)C=S.O
Barrier: 240 ± 2 kJ/mol
Reaction energy: 59 ± 2 kJ/mol

Reactant: C=C(C)C/[O+]=C(/C)O
Product: CC1=[O+]CC(C)(C)O1
Barrier: 79 ± 1 kJ/mol
Reaction energy: -82 ± 1 kJ/mol

Reactant: C=C(C)C/[O+]=C(/C)O
Product: C[C+]1COC(C)(O)C1
Barrier: 144 ± 1 kJ/mol
Reaction energy: 80 ± 1 kJ/mol

Reactant: C=C(C)C/[O+]=C(/C)O
Product: CC(=O)[OH+]C1(C)CC1
Barrier: 184 ± 1 kJ/mol
Reaction energy: 108 ± 1 kJ/mol

Reactant: C=C(C)C/[O+]=C(/C)O
Product: C=C([CH2+])COC(C)O
Barrier: 233 ± 1 kJ/mol
Reaction energy: 208 ± 1 kJ/mol

Reactant: C=C(C)C/[O+]=C(/C)O
Product: C=C(C)/C=[O+]/C(C)O
Barrier: 240 ± 1 kJ/mol
Reaction energy: 35 ± 1 kJ/mol

Reactant: C=C=C=C1CC1CN
Product: C=CC#CC/C=C\N
Barrier: 165 ± 2 kJ/mol
Reaction energy: -124 ± 2 kJ/mol

Reactant: C=C=C=C1CC1CN
Product: C=C=CC1=CC1.C=N
Barrier: 256 ± 2 kJ/mol
Reaction energy: 118 ± 2 kJ/mol

Reactant: CCNSOC(Cl)=C=O
Product: C.C=NSOC(Cl)=C=O
Barrier: 461 ± 3 kJ/mol
Reaction energy: 104 ± 3 kJ/mol

Reactant: CCC1(C)CSC[SiH2]C1=S
Product: CCC1(C)CSC[SiH]=C1S
Barrier: 221 ± 3 kJ/mol
Reaction energy: 82 ± 3 kJ/mol

Reactant: CCC1(C)CSC[SiH2]C1=S
Product: CC/C(C)=C/SC[SiH2]C=S
Barrier: 238 ± 3 kJ/mol
Reaction energy: 91 ± 3 kJ/mol

Reactant: CCC1(C)CSC[SiH2]C1=S
Product: CC[C@]12CSC[SiH2]S[C@@H]1C2
Barrier: 251 ± 3 kJ/mol
Reaction energy: -1 ± 3 kJ/mol

Reactant: CCC1(C)CSC[SiH2]C1=S
Product: CC[C@]1(C)CS[Si@H](C)C1=S
Barrier: 294 ± 3 kJ/mol
Reaction energy: -115 ± 3 kJ/mol

Reactant: COC#CC(N)=O
Product: COC#CC(=N)O
Barrier: 191 ± 2 kJ/mol
Reaction energy: 47 ± 2 kJ/mol

Reactant: COC#CC(N)=O
Product: COC(N)=C=C=O
Barrier: 232 ± 2 kJ/mol
Reaction energy: -58 ± 2 kJ/mol

Reactant: COC#CC(N)=O
Product: C#COC.N=C=O
Barrier: 277 ± 2 kJ/mol
Reaction energy: 71 ± 2 kJ/mol

Reactant: BrC1=NC=NC1.CC1(C)CSP1
Product: CC1(C)CSP1N1C=NC(Br)C1
Barrier: 139 ± 4 kJ/mol
Reaction energy: -144 ± 4 kJ/mol

Reactant: BrC1=NC=NC1.CC1(C)CSP1
Product: CC1(C)CSP1N1CN=C(Br)C1
Barrier: 146 ± 4 kJ/mol
Reaction energy: -105 ± 4 kJ/mol

Reactant: C[C@]12CN=C1OC[C@@H]2Br
Product: C=NC1=C(C)C(Br)CO1
Barrier: 118 ± 3 kJ/mol
Reaction energy: -86 ± 3 kJ/mol

Reactant: C[C@]12CN=C1OC[C@@H]2Br
Product: C=C(C)C(Br)COC#N
Barrier: 203 ± 3 kJ/mol
Reaction energy: -44 ± 3 kJ/mol

Reactant: C[C@]12CN=C1OC[C@@H]2Br
Product: Br.CC12C=COC1=NC2
Barrier: 274 ± 3 kJ/mol
Reaction energy: 97 ± 3 kJ/mol

Reactant: C[C@H]1C=CC[Si@@](C)(Cl)C1
Product: C=C[C@@H]1[C@H](C)C[Si@]1(C)Cl
Barrier: 231 ± 3 kJ/mol
Reaction energy: 91 ± 3 kJ/mol

Reactant: C[C@H]1C=CC[Si@@](C)(Cl)C1
Product: C=C(C)/C=C\C[SiH](C)Cl
Barrier: 297 ± 3 kJ/mol
Reaction energy: 103 ± 3 kJ/mol

Reactant: C[C@H]1C=CC[Si@@](C)(Cl)C1
Product: CC1C=CC=[Si](C)C1.Cl
Barrier: 325 ± 3 kJ/mol
Reaction energy: 319 ± 3 kJ/mol

Reactant: C[C@H]1C=CC[Si@@](C)(Cl)C1
Product: C=[Si](Cl)C/C=C\C(C)C
Barrier: 394 ± 3 kJ/mol
Reaction energy: 216 ± 3 kJ/mol

Reactant: C[C@H]1C[C@H]1P
Product: C=CCCP
Barrier: 265 ± 2 kJ/mol
Reaction energy: -19 ± 1 kJ/mol

Reactant: C[C@H]1C[C@H]1P
Product: C=C(C)CP
Barrier: 271 ± 2 kJ/mol
Reaction energy: -33 ± 1 kJ/mol

Reactant: C[C@H]1C[C@H]1P
Product: CC(C)C=P
Barrier: 289 ± 8 kJ/mol
Reaction energy: -32 ± 1 kJ/mol

Reactant: CN(N)C#COCO
Product: C=O.CN(N)C=C=O
Barrier: 101 ± 2 kJ/mol
Reaction energy: -51 ± 2 kJ/mol

Reactant: CN(N)C#COCO
Product: C=O.CN(N)C#CO
Barrier: 214 ± 2 kJ/mol
Reaction energy: 71 ± 2 kJ/mol